Calculated relative energies of isomers, kJ/mol (gas phase, electronic energies; best shapes found)

isomer,energy
C=C1NO[SiH2]NC1=N,0
CC12ON1[SiH2]NC2=N,67 ± 2
C=C1ON[SiH2]N=C1N,69 ± 2
C=C1ON[SiH2]NC1=N,76 ± 2
C=C(C#N)ON[SiH2]N,84 ± 2
C=C1ON[SiH-]NC1=[NH2+],217 ± 2

---

isomer,energy
FC(F)(F)c1ccc(CBr)cc1,0
C=C1C=CC(Br)(C(F)(F)F)C=C1,115 ± 4
FC(F)=C1C=CC(F)(CBr)C=C1,175 ± 4
FC(F)=C1C=CC(CBr)=CC1F,187 ± 4

---

isomer,energy
C[N+](=O)C=[B-](O)O,0
[CH]N(C)OB(O)O,60 ± 2
C=[N+](O)C=[B-](O)O,149 ± 2

---

isomer,energy
NB(O)C(F)C#[N+][O-],0
NB(O)C1(F)C=NO1,5 ± 9
NB(O)/C(F)=C/N=O,7 ± 9
NB(O)C(F)=C=NO,20 ± 9
NB1OC1(F)/C=N/O,61 ± 9
NB1OC1(F)CN=O,126 ± 9
O=NCC1(F)NB1O,154 ± 9

---

isomer,energy
CC1(P)CCCC1=O,0
C=C1CCCC1(O)P,77 ± 2
C=C(CCC)C(=O)P,85 ± 2
C[C@]12CCC[C@@]1(P)O2,90 ± 2
C=CC(O)(P)C(=C)C,154 ± 2

---

isomer,energy
C=C1CCC(Br)N1CS,0
SCN1[C@H]2CC[C@]1(Br)C2,93 ± 3
[S-]C[NH+]1C2CCC1(Br)C2,180 ± 3

---

isomer,energy
C=C(S)C#CC(N)=O,0
NCC(=C=O)C#CS,83 ± 2
NCC(=S)C#CC=O,92 ± 2
NCC(S)=C=C=C=O,107 ± 2
O=C1C#CC(S)CN1,121 ± 2
NCC1=C(C=C=O)S1,125 ± 3
O=CC#CC1(S)CN1,156 ± 2
NCC([S-])=C=CC#[O+],169 ± 2

---

isomer,energy
C=N/C(=C\C)C1=C[SiH2]1,0
C=C/C(=N\C)C1=C[SiH2]1,14 ± 2
C=C/C(NC)=C1C=[SiH]\1,89 ± 2

---

isomer,energy
C=C/C(C)=C/C=N,0
C=C/C(C)=C\C=N,5 ± 2
CC1=CC/C1=C\N,52 ± 2
CC1=CC/C1=C/N,55 ± 2
C=CC(C)=C=CN,77 ± 2
C/C=C(/C)C#CN,78 ± 2
C/C=C1\C\C1=C\N,129 ± 2
CC1=C(C=N)C1C,130 ± 2
C=C/C(C)=C\[C]N,151 ± 2

---

isomer,energy
C/C=C(\C=S)C(C)C#N,0
C/C=C(\C=S)C(C)=C=N,106 ± 3
C=C/C(=C\S)C(C)=C=N,118 ± 3